Calculated reaction energies (electronic energies, gas phase; products apart)

reaction, reaction energy (kJ/mol)
CCS/C(=C/C(C)O)N=N >> CC[SH+]/[C-]=C/C(C)O.N#N  41 ± 3
CCS/C(=C/C(C)O)N=N >> CCSC(/C=C(\C)O)=N/N  -62 ± 3
CCS/C(=C/C(C)O)N=N >> C=C.CC(O)CC(=S)N=N  105 ± 3
CCS/C(=C/C(C)O)N=N >> C/C=[S+]\C(=C\C(C)O)[N-]N  153 ± 9
CCS/C(=C/C(C)O)N=N >> C/C=C\C(=N/NO)SCC  102 ± 3
CCS/C(=C/C(C)O)N=N >> CC=C=C(N=N)SCC.O  106 ± 3